Calculated relative energies of isomers, kcal/mol (gas phase, no zero-point energy; best shapes found; machine-learned potential, ±0.6 kcal/mol)

| isomer | energy |
|---|---|
| CPC1=CCCNC1=O | 0 |
| CP/C=C/CCN=C=O | 15 |
| C=CC(PC)C(=O)N=C | 32 |
| C=CC1(PC)O/C1=N/C | 61 |